Lowest calculated barriers found (electronic energies, gas phase; relative to separate molecules; products apart, ions in contact; closed-shell steps only)

C[C@H]1CO[C@@H]1BN

| product | barrier (eV) | reaction energy (eV) |
|---|---|---|
| CC1COB(N)C1 | 1.78 ± 0.02 | -2.69 ± 0.02 |
| CC1COCB1N | 1.87 ± 0.02 | -0.86 ± 0.02 |
| C/C=C/BN.C=O | 2.62 ± 0.09 | +0.37 ± 0.02 |
| C=CC.NBC=O | 3.07 ± 0.02 | +0.43 ± 0.02 |
| CC(C)C1OB1N | 3.38 ± 0.02 | -1.22 ± 0.02 |
| C/C(=C\BN)CO | 3.90 ± 0.02 | -0.57 ± 0.02 |

CCC(O)(Cl)C1=NON1

| product | barrier (eV) | reaction energy (eV) |
|---|---|---|
| CCC(O)(Cl)C(=N)N=O | 1.18 ± 0.09 | -1.04 ± 0.03 |
| CCC(=O)C1=NON1.Cl | 1.43 ± 0.03 | +0.30 ± 0.03 |
| CC/C(O)=C(/N=O)NCl | 1.90 ± 0.04 | -0.34 ± 0.03 |
| C/C=C(\O)C1=NON1.Cl | 2.00 ± 0.03 | +0.63 ± 0.03 |
| CCC(=O)C1(Cl)NON1 | 2.02 ± 0.03 | +0.36 ± 0.03 |

CN/C(O)=C/O.FCC(F)F

| product | barrier (eV) | reaction energy (eV) |
|---|---|---|
| C/N=C(\O)[C@H](O)[C@H](F)CF.F | 2.62 ± 0.03 | -0.85 ± 0.03 |
| CN[C@](O)(F)[C@H](O)CC(F)F | 2.70 ± 0.03 | -1.76 ± 0.03 |

C/C=C1/[SiH2][SiH](N)OC1=O

| product | barrier (eV) | reaction energy (eV) |
|---|---|---|
| CCC(=C=O)[SiH2][Si](N)=O | 2.50 ± 0.03 | +0.77 ± 0.03 |
| C/C=C(\C=O)[SiH2][Si](N)=O | 2.60 ± 0.03 | +0.96 ± 0.03 |
| C=CC(=C=O)[SiH2][SiH](N)O | 2.97 ± 0.03 | +0.69 ± 0.03 |

CC(Cl)CBr

| product | barrier (eV) | reaction energy (eV) |
|---|---|---|
| C=CCBr.Cl | 2.52 ± 0.02 | +0.93 ± 0.02 |
| C/C=C\Br.Cl | 2.65 ± 0.02 | +0.90 ± 0.02 |
| C/C=C/Br.Cl | 2.69 ± 0.02 | +0.92 ± 0.02 |
| Br.C=C(C)Cl | 2.77 ± 0.02 | +0.88 ± 0.02 |
| Br.ClC1CC1 | 3.51 ± 0.02 | +1.36 ± 0.02 |
| C=CCl.CBr | 5.12 ± 0.02 | +1.24 ± 0.02 |

C=CC(C)(C[SiH2]C)C(=C)Cl

| product | barrier (eV) | reaction energy (eV) |
|---|---|---|
| C[SiH2]C[C@]1(C)[C@H]2CC[C@]21Cl | 2.60 ± 0.09 | +0.41 ± 0.03 |
| C=CC(C)(C=C)C[SiH](C)Cl | 2.73 ± 0.03 | -1.65 ± 0.03 |
| C=C(Cl)/C(C)=C/C.C=[SiH]C | 2.85 ± 0.03 | +1.56 ± 0.03 |
| C=C[C@]1(C)C[Si@H](C)C[C@@H]1Cl | 2.95 ± 0.03 | -1.14 ± 0.03 |
| C=C[C@]1(C)C[Si@H](C)C[C@H]1Cl | 3.03 ± 0.03 | -1.15 ± 0.03 |

COCCOC(=S)C(C)=S

| product | barrier (eV) | reaction energy (eV) |
|---|---|---|
| C=COC.CC(=S)C(=O)S | 2.01 ± 0.03 | +0.31 ± 0.03 |
| C=C1SC1(S)OCCOC | 2.12 ± 0.03 | +1.07 ± 0.03 |
| C=C(S)C(=S)OCCOC | 2.65 ± 0.03 | +0.07 ± 0.03 |
| C=COC.CC(=S)C(O)=S | 2.84 ± 0.03 | +0.38 ± 0.03 |

CCC#CC1(Cl)CCC1

| product | barrier (eV) | reaction energy (eV) |
|---|---|---|
| CCC#CC1=CCC1.Cl | 2.23 ± 0.03 | +0.78 ± 0.03 |
| CC=C=C=C1CCC1.Cl | 2.27 ± 0.03 | +1.14 ± 0.03 |

CC[C@]1(S)C[C@@H](Br)CN[C@H]1O

| product | barrier (eV) | reaction energy (eV) |
|---|---|---|
| CC[C@@](S)(C=O)C[C@@H](Br)CN | 1.96 ± 0.03 | +0.47 ± 0.03 |
| Br.CC[C@]1(S)C=CCN[C@H]1O | 2.71 ± 0.03 | +0.99 ± 0.03 |
| C/C=C1\C[C@@H](Br)CN[C@H]1O.S | 3.12 ± 0.03 | +1.18 ± 0.03 |
| CC[C@H](S)C[C@@H](Br)CNC=O | 3.52 ± 0.03 | -0.18 ± 0.03 |
| CC.O[C@@H]1NC[C@H](Br)CC1=S | 3.60 ± 0.03 | +0.98 ± 0.03 |
| CCC(=S)[C@H](O)NC[C@@H](C)Br | 3.63 ± 0.03 | +0.72 ± 0.03 |

O=C1CCN2CCN1S2

| product | barrier (eV) | reaction energy (eV) |
|---|---|---|
| C1CN2CCC(=N1)OS2 | 2.49 ± 0.09 | +1.32 ± 0.03 |
| [O-]C1=N[S+]2CCN2CC1 | 2.74 ± 0.09 | +1.00 ± 0.03 |
| OC1=CCN2CCN1S2 | 2.96 ± 0.03 | +0.49 ± 0.03 |
| O=CCCN1CC=NS1 | 3.04 ± 0.03 | +0.54 ± 0.03 |
| C1CN2CCC(=NS2)O1 | 3.15 ± 0.03 | +1.59 ± 0.03 |
| C=CN1CCC(O)=NS1 | 3.48 ± 0.03 | +0.25 ± 0.03 |
| O=C=CCN1CCNS1 | 3.72 ± 0.03 | +0.92 ± 0.03 |

ClC1=C[C@H]2CO[C@@H]1O2

| product | barrier (eV) | reaction energy (eV) |
|---|---|---|
| C=O.Clc1ccoc1 | 1.12 ± 0.02 | +0.17 ± 0.02 |
| Cl[C@@]12C=CCO[C@@H]1O2 | 2.00 ± 0.09 | +0.16 ± 0.02 |

COCC[O-]

| product | barrier (eV) | reaction energy (eV) |
|---|---|---|
| C1CO1.C[O-] | 1.44 ± 0.01 | +1.16 ± 0.01 |
| CO[CH-]CO | 1.73 ± 0.01 | +1.01 ± 0.01 |
| COC[CH-]O | 2.42 ± 0.01 | +1.27 ± 0.01 |
| C=C[O-].CO | 2.49 ± 0.01 | -0.80 ± 0.01 |